Calculated reactions, lowest barriers found (gas phase, electronic energies; products apart; closed-shell steps only)

# CO[C@H]1C[C@]1(C)CP
→ COCC/C(C)=C\P: barrier 278 ± 2 kJ/mol, energy change -32 ± 2 kJ/mol
→ COC/C=C(\C)CP: barrier 284 ± 2 kJ/mol, energy change -23 ± 2 kJ/mol
→ CO/C(C)=C(\C)CP: barrier 288 ± 2 kJ/mol, energy change -41 ± 2 kJ/mol
→ C=CC(C)(CP)OC: barrier 294 ± 9 kJ/mol, energy change -27 ± 2 kJ/mol

# O=C(O)CCC(Br)c1ccco1
→ O=C1CC[C@H](Br)[C@@H]2OC=C[C@H]2O1: barrier 253 ± 4 kJ/mol, energy change 67 ± 4 kJ/mol
→ Br/C=C1/CC=CO1.C=CC(=O)O: barrier 270 ± 4 kJ/mol, energy change 189 ± 4 kJ/mol
→ OC1(O)CCC(Br)=C2OC=CC21: barrier 290 ± 4 kJ/mol, energy change 94 ± 4 kJ/mol
→ C=C(Br)c1ccco1.C=C(O)O: barrier 303 ± 4 kJ/mol, energy change 208 ± 4 kJ/mol
→ CCC(Br)c1ccco1.O=C=O: barrier 327 ± 4 kJ/mol, energy change -19 ± 4 kJ/mol
→ O.O=C=CCC(Br)c1ccco1: barrier 332 ± 4 kJ/mol, energy change 163 ± 4 kJ/mol
→ C=C=CC(=O)C(Br)CCC(=O)O: barrier 392 ± 4 kJ/mol, energy change 109 ± 4 kJ/mol